Easiest reactions found, calculated (gas phase, electronic energies; reactants and products apart; from a machine-learned potential, ±0.03 eV)

BrCCc1ccco1.Cl

| product | barrier (eV) | reaction energy (eV) |
|---|---|---|
| ClC1(CCBr)C=CCO1 | 1.09 | -0.04 |
| Cl[C@@H]1C=C[C@@H](CCBr)O1 | 1.35 | -0.02 |
| ClC1(CCBr)CC=CO1 | 1.35 | -0.09 |
| ClC1CC=C(CCBr)O1 | 1.55 | -0.15 |
| Cl[C@@H]1C=CO[C@H]1CCBr | 1.56 | 0.00 |

CC(C)Br.Cl

| product | barrier (eV) | reaction energy (eV) |
|---|---|---|
| Br.CC(C)Cl | 2.17 | 0.08 |
| CCBr.CCl | 3.89 | 0.38 |